Hydrogen shift, carried by another molecule: 5 computed examples (electronic energies, gas phase; relative to separate molecules; closed-shell steps only; machine-learned potential, ±3 kJ/mol)

barrier in kJ/mol
COC(O)OC.OC1=NC1=S | COC(O)OC.O=C1N=C1S | 62
CC(O)C(=O)S.N=CCC=C=O | CC(O)C(O)=S.N=CCC=C=O | 105
CN=C=CON.COn1nc[nH]o[nH]1 | CN=C=CON.CON1N=C[N-]O[NH2+]1 | 127
C=NC1=C(O)C1.CNSC#N | C=NC1CC1=O.CNSC#N | 205
C#CC1CC1.CON=C1C=C1 | C=C=C1CC1.CON=C1C=C1 | 267